Calculated relative energies of isomers, kJ/mol (gas phase, electronic energies; best shapes found; from a machine-learned potential, ±2 kJ/mol)

| isomer | energy |
|---|---|
| COC1=CSNCC1 | 0 |
| C=C/C(=C\SN)OC | 55 |
| C=NS/C=C(\C)OC | 65 |

---

| isomer | energy |
|---|---|
| N=C1C=C(F)CO1 | 0 |
| N#C/C=C(/F)CO | 23 |
| NC1=C=C(F)CO1 | 153 |
| N=C=CC1(F)CO1 | 157 |
| N=C=C=C(F)CO | 177 |

---

| isomer | energy |
|---|---|
| C=C(C)C1COP1C | 0 |
| C=POCC=C(C)C | 20 |
| C=C(C)/C(CO)=P/C | 53 |
| C=C(C)/C(CO)=P\C | 57 |
| C=PC(CO)C(=C)C | 77 |

---

| isomer | energy |
|---|---|
| C=C[C@@H]1O[C@H](O)CC[C@@H]1C | 0 |
| C=C1CCC[C@@H]1O[C@@H](C)O | 7 |
| C=C[C@@H]1O[C@@H](C)OC1(C)C | 14 |
| C=C[C@H](O[C@@H](C)O)C(=C)C | 68 |

---

| isomer | energy |
|---|---|
| C/C(S)=C1/SS[C@H](C)[C@@]1(C)O | 0 |
| CC(=S)[C@@]1(S)S[C@H](C)[C@@]1(C)O | 59 |
| CC(=S)C(=S)[C@](C)(O)[C@@H](C)S | 69 |
| C[C@@H](S)[C@@]1(C)OS[C@@H](C)C1=S | 75 |

---

| isomer | energy |
|---|---|
| B/N=C\CC#C | 0 |
| [BH3-][N+]#CC=C=C | 74 |
| [BH3-][N+]#CCC#C | 93 |
| [BH3-][N+]#CC1C=C1 | 150 |